Calculated reaction energies (gas phase, electronic energies; products apart; closed-shell steps only; machine-learned potential)

Start: CC#C/C=C\C=C/OC(C)=O
→ CC(=O)OC1C=CC=C=C1C: ΔE 0.69 ± 0.02 eV
Start: C=CC/C=C/C=C\C
→ C=C/C=C\CCC=C: ΔE 0.11 ± 0.01 eV
→ C=CC[C@H]1C=C[C@H]1C: ΔE 0.54 ± 0.01 eV
→ CC=C=C[C@H]1C[C@H]1C: ΔE 0.82 ± 0.01 eV
→ C#C.C=CC/C=C\C: ΔE 1.91 ± 0.01 eV
→ CC1C=C=CCCC1: ΔE 0.40 ± 0.01 eV
→ C=C1CC1/C=C\CC: ΔE 0.86 ± 0.01 eV
Start: O/C=C/C=C/C(F)F
→ O[C@H]1C=C[C@@H]1C(F)F: ΔE 0.58 ± 0.02 eV
→ O=CC/C=C/C(F)F: ΔE -0.13 ± 0.02 eV
→ O/C=C/C(F)/C=C\F: ΔE 0.50 ± 0.02 eV
→ F.O[C]/C=C\C=C/F: ΔE 2.77 ± 0.02 eV
→ OC/C=C\C=C(F)F: ΔE 0.44 ± 0.02 eV
→ O=C/C=C\CC(F)F: ΔE -0.25 ± 0.02 eV
Start: C=C/C=C\C#CC
→ CC1=C=CC=CC1: ΔE 0.60 ± 0.01 eV
Start: OCC/C=C/C=C\CCl
→ OCCC/C=C\C=C/Cl: ΔE 0.07 ± 0.03 eV
→ C=CC/C=C\CCl.C=O: ΔE 1.11 ± 0.03 eV
→ C=C=C/C=C/CCO.Cl: ΔE 1.29 ± 0.03 eV
→ OCC/C=C/[C@H]1C[C@@H]1Cl: ΔE 0.50 ± 0.03 eV
→ O[C@H]1C[C@@H]1C/C=C\CCl: ΔE 0.50 ± 0.03 eV
→ OC/C=C/C=C/CCCl: ΔE -0.03 ± 0.03 eV
→ C/C=C/C=C\CCl.C=O: ΔE 0.82 ± 0.03 eV
Start: OC/C=C/C=C/CO
→ C=CC(O)/C=C/CO: ΔE 0.19 ± 0.01 eV
→ C=C/C=C/CO.C=O: ΔE 0.87 ± 0.01 eV
→ C=CC=C=CCO.O: ΔE 1.02 ± 0.01 eV
Start: CC(=O)N/C=C/C=C/F
→ C\C(O)=N/C=C/C=C/F: ΔE 0.49 ± 0.03 eV
→ C=C(O)N/C=C/C=C/F: ΔE 1.09 ± 0.03 eV
→ CC(=O)/N=C/C/C=C/F: ΔE 0.51 ± 0.03 eV
→ C=C=O.N=CC/C=C/F: ΔE 1.88 ± 0.03 eV
→ C.O=C=N/C=C/C=C/F: ΔE 0.73 ± 0.03 eV
Start: CC(=O)C/C=C\C=C/[SiH3]
→ CC(=O)CC/C=C\C=[SiH2]: ΔE 0.70 ± 0.03 eV
→ CC(=O)/C=C\C=C/C[SiH3]: ΔE -0.12 ± 0.03 eV
→ CC(=O)C[C@H]1C=C[C@@H]1[SiH3]: ΔE 0.41 ± 0.03 eV
→ C\C(O)=C/C=C\C=C/[SiH3]: ΔE 0.21 ± 0.03 eV
→ C=C(O)C/C=C\C=C/[SiH3]: ΔE 0.48 ± 0.03 eV
Start: COC/C=C/C=C/Cl
→ COC[C@H]1C=C[C@@H]1Cl: ΔE 0.41 ± 0.02 eV
→ C=CC/C=C/Cl.C=O: ΔE 0.61 ± 0.02 eV
→ CO/C=C/C=C\CCl: ΔE -0.20 ± 0.02 eV
→ C#C/C=C/COC.Cl: ΔE 1.38 ± 0.02 eV
→ C=C=C/C=C/Cl.CO: ΔE 1.20 ± 0.02 eV
→ C=CC=C=CCl.CO: ΔE 1.31 ± 0.02 eV
Start: C#CC/C=C/C=C/[SiH3]
→ C#CCC/C=C\C=[SiH2]: ΔE 0.83 ± 0.02 eV
→ C#CC([SiH3])/C=C\C=C: ΔE 0.11 ± 0.02 eV
Start: C#C/C=C\C=C\B(O)O
→ OB(O)C1C=C=CC=C1: ΔE 0.71 ± 0.03 eV
→ OB(O)[C@@H]1[C@H]2C=C=C[C@H]21: ΔE 2.04 ± 0.09 eV
Start: C=C(C)/C=C/C=C\C(C)=O
→ C=C(C)C1C=CC=C(C)O1: ΔE 0.18 ± 0.02 eV